Calculated reactions and barriers (gas phase, electronic energies; products apart; closed-shell steps only; ±0.7 kcal/mol)

CC1CC(=O)[CH2:1]N([NH2:2])C1=O>>CC1CC([O-])=[CH:1]N([NH3+:2])C1=O
broken C1-H3; formed N2-H3
ΔE 49.5 kcal/mol; barrier 64.2 kcal/mol

C[CH:1]1CC(=O)CN(N)C1=[O:2]>>C[C:1]1=C([OH:2])N(N)CC(=O)C1
broken C1-H3; formed O2-H3
ΔE 21.4 kcal/mol; barrier 73.0 kcal/mol

CC1C[C:1](=O)[CH2:2][N:3]([NH2:4])C1=O>>CC(C[C:1](=O)[NH2:4])C(=O)[N:3]=[CH2:2]
broken C1-C2, N3-N4; formed C1-N4
ΔE -14.4 kcal/mol; barrier 75.2 kcal/mol

C[CH:1]1C(=O)N(N)C[C:3](=O)[CH2:2]1>>C[C:1](C(=O)N(N)C[CH:3]=O)=[CH2:2]
broken C1-H4, C2-C3; formed C3-H4
ΔE 25.6 kcal/mol; barrier 78.6 kcal/mol

CC1CC(=O)[CH2:1][N:2](N)[C:3]1=O>>CC(CC(=O)/[CH:1]=[N:2]/N)[CH:3]=O
broken C1-H4, N2-C3; formed C3-H4
ΔE 23.0 kcal/mol; barrier 83.9 kcal/mol

CC1CC(=O)C[N:1]([NH2:2])[C:3]1=[O:4]>>CC(CC(=O)C[N:1]=[NH:2])[C:3][OH:4]
broken N1-C3, N2-H5; formed O4-H5
ΔE 88.1 kcal/mol; barrier 96.2 kcal/mol

---

N[C:1]1(C(=O)CBr)[CH2:2][CH2:3]1>>N/[C:1](C(=O)CBr)=[CH:2]/[CH3:3]
broken C1-C3, C2-H4; formed C3-H4
ΔE -7.4 kcal/mol; barrier 58.4 kcal/mol

O=C(CBr)C1([NH2:1])C[CH2:2]1>>O=C(CBr)C1([NH3+:1])C[CH-:2]1
broken C2-H3; formed N1-H3
ΔE 60.8 kcal/mol; barrier 66.8 kcal/mol

NC1(C(=[O:1])[CH2:2]Br)CC1>>NC1(/C([OH:1])=[CH:2]/Br)CC1
broken C2-H3; formed O1-H3
ΔE 8.8 kcal/mol; barrier 67.7 kcal/mol

N[C:1]1([C:2](=O)[CH2:3]Br)CC1>>N[CH:1]1CC1.O=[C:2]=[CH:3]Br
broken C1-C2, C3-H4; formed C1-H4
ΔE 38.5 kcal/mol; barrier 85.6 kcal/mol

O=[C:3]([C:2]1([NH2:1])CC1)[CH2:4]Br>>Br[CH3:4].C1C[C:2]1=[NH:1].[O+]#[C-:3]
broken N1-H5, C2-C3, C3-C4; formed C4-H5
ΔE 38.4 kcal/mol; barrier 89.5 kcal/mol